Reactions found by calculation (gas phase, electronic energies; reactants and products apart; ±1.6 kJ/mol)

reactant: CC[OH:4].C[C:1](=O)[S:2](C)(=O)=[O:3]
product: CC[O:4][C:1](C)=O.C[S:2](=O)[OH:3]
bonds: broken C1-S2, O4-H5; formed C1-O4, O3-H5
barrier: 71 kJ/mol
reaction energy: -58 kJ/mol

reactant: CC[OH:3].COC(=O)C[CH:1]=[O:2]
product: CC[O:3][CH:1](CC(=O)OC)[OH:2]
bonds: broken O3-H4; formed C1-O3, O2-H4
barrier: 128 kJ/mol
reaction energy: -75 kJ/mol

reactant: CC[OH:3].COC(=O)[CH2:2][CH:1]=O
product: CC[O:3][CH:1]=O.COC(=O)[CH3:2]
bonds: broken C1-C2, O3-H4; formed C1-O3, C2-H4
barrier: 248 kJ/mol
reaction energy: -69 kJ/mol

reactant: CC(C#[C:2]C)=[O:1].CC[OH:3]
product: CC[O:3][C:2](C)=C=C(C)[OH:1]
bonds: broken O3-H4; formed O1-H4, C2-O3
barrier: 141 kJ/mol
reaction energy: -45 kJ/mol

reactant: CC(=O)[C:1]#[C:2]C.CC[OH:3]
product: CC[O:3]/[C:1](C(C)=O)=[CH:2]/C
bonds: broken O3-H4; formed C1-O3, C2-H4
barrier: 203 kJ/mol
reaction energy: -129 kJ/mol

reactant: CC(C#[C:2]C)=[O:1].OC[CH3:3]
product: CC(=C=[C:2](C)[CH2:3]CO)[OH:1]
bonds: broken C3-H4; formed O1-H4, C2-C3
barrier: 285 kJ/mol
reaction energy: -48 kJ/mol

reactant: CC#C[C:1](C)=[O:2].C[CH2:3][OH:4]
product: CC#C[C:1](C)([O:2][CH2:3]C)[OH:4]
bonds: broken C3-O4; formed C1-O4, O2-C3
barrier: 286 kJ/mol
reaction energy: -38 kJ/mol

reactant: CC(C#[C:2]C)=[O:1].C[CH2:3]O
product: CC(=C=[C:2](C)[CH:3](C)O)[OH:1]
bonds: broken C3-H4; formed O1-H4, C2-C3
barrier: 305 kJ/mol
reaction energy: -65 kJ/mol